Lowest calculated barriers found (gas phase, electronic energies; reactants and products apart; closed-shell steps only; machine-learned potential, ±0.6 kcal/mol)

C[C@@]1(N)NC[C@H](O)[C@@H](Cl)O1

| product | barrier (kcal/mol) | reaction energy (kcal/mol) | kind |
|---|---|---|---|
| CC(=N)O[C@H](Cl)[C@@H](O)CN | 57 | 8 |  |

CCN(C)C(N)/C=C\N

| product | barrier (kcal/mol) | reaction energy (kcal/mol) | kind |
|---|---|---|---|
| CCNC.N=C/C=C/N | 26 | 13 |  |
| C/C=N\C.N/C=C\CN | 52 | 17 |  |
| C/C=N/C.N/C=C/CN | 54 | 16 |  |
| C/C=N/C.N/C=C\CN | 56 | 14 |  |
| C=NCC.N/C=C\CN | 61 | 18 |  |

C=CC(P)CC.COCC(=O)O

| product | barrier (kcal/mol) | reaction energy (kcal/mol) | kind |
|---|---|---|---|
| CC/C=C\CC(O)(COC)OP | 49 | -4 |  |